Calculated barriers (gas phase, electronic energies; relative to separate molecules; closed-shell steps only; ±2 kJ/mol)

Start: CC1([SiH2]NO)C=N1
- [C-]#[N+]C(C)[SiH2]NO: Ea = 169 kJ/mol
- CC1(N[SiH2]O)C=N1: Ea = 190 kJ/mol
- C[C@]1([Si@@H](N)O)C=N1: Ea = 192 kJ/mol
- C[C@]1([Si@H](N)O)C=N1: Ea = 193 kJ/mol
- C[C@]12N[C@H]1ON[SiH2]2: Ea = 196 kJ/mol
- C#N.C=C[SiH2]NO: Ea = 261 kJ/mol  (loss of hydrogen cyanide)

Start: C=C1CC(=N)C1.CC1CC(=S)N1
- CC1CC(SC2(C)CC(=N)C2)=N1: Ea = 136 kJ/mol  (addition)
- CC1CC(SCC2CC(=N)C2)=N1: Ea = 144 kJ/mol  (addition)

Start: C=CP(O)C#CC
- C=C=C1C(C)P1O: Ea = 205 kJ/mol
- C#C.CC=C=PO: Ea = 263 kJ/mol  (loss of acetylene)
- C#CC.C=CP=O: Ea = 273 kJ/mol
- CC#CP1OC1C: Ea = 278 kJ/mol

Start: C/C=N\C(=O)Br
- Br.C=CN=C=O: Ea = 126 kJ/mol  (loss of hydrogen bromide)
- C=C/N=C(\O)Br: Ea = 163 kJ/mol  ([1,5] hydrogen shift)

Start: S=C1SC2CCN12
- S=C([S-])[N+]1=CCC1: Ea = 118 kJ/mol  (ring opening)
- S=C=NCCC=S: Ea = 149 kJ/mol

Start: CCC(OC)[SiH2]C
- CCC[SiH](C)OC: Ea = 240 kJ/mol
- CCC(C)[SiH2]OC: Ea = 253 kJ/mol
- C/C=C/[SiH2]C.CO: Ea = 274 kJ/mol  (loss of methanol)